Loss of hydrogen fluoride, calculated barrier and reaction energy (gas phase, electronic energies; products apart; closed-shell steps only; ±0.6 kcal/mol)

(barrier, reaction energy; kcal/mol)
- C=CC(C)(F)NN → C=C[C-](C)[NH+]=N.F: 29.9, 23.4
- CCCC(N)(F)C[SiH2]C → CCC/C(N)=C/[SiH2]C.F: 39.8, 16.0
- C[C@@]1([C@@](O)(F)Cl)C[C@H]1N → C[C@@]1(C(=O)Cl)C[C@H]1N.F: 41.5, 1.1
- CCCC(N)(F)C[SiH2]C → CC/C=C(/N)C[SiH2]C.F: 42.9, 18.7
- CC(C)/N=C(\Cl)C(N)F → CC(C)/N=C(\Cl)C=N.F: 45.6, 12.6
- C=C1[C@@H](Br)CC[C@]1(C)F → C=C1C(C)=CCC1Br.F: 55.5, 10.1
- O=C1CCC(F)(Cl)C1=O → F.O=C1CC=C(Cl)C1=O: 64.5, 6.3
- N/C=C(\F)CCCN → F.NC=C=CCCN: 69.1, 27.6
- C[C@@]1(F)C[C@@H]1[SiH3] → CC1=CC1[SiH3].F: 76.0, 39.3
- CC1=C(N=N)C(F)C1 → CC1=CC=C1N=N.F: 82.9, 52.8